Computed reactions, easiest found (electronic energies, gas phase; products apart; closed-shell steps only)

Start: CCC(C)(OC)C(C)C

| product | barrier (kJ/mol) | reaction energy (kJ/mol) | kind |
|---|---|---|---|
| C=C(CC)C(C)C.CO | 270 ± 2 | 70 ± 2 | loss of methanol |
| C/C=C(\C)C(C)C.CO | 274 ± 2 | 65 ± 2 | loss of methanol |
| C=O.CCC(C)C(C)C | 365 ± 9 | 48 ± 2 | loss of formaldehyde |
| C=C(CC)OC.CCC | 454 ± 2 | 73 ± 2 |  |

Start: CC(N)(O)OC#N

| product | barrier (kJ/mol) | reaction energy (kJ/mol) | kind |
|---|---|---|---|
| CC(N)=O.N=C=O | 9 ± 2 | -99 ± 2 | loss of isocyanic acid |

Start: CC1=CCC(=O)C1CN

| product | barrier (kJ/mol) | reaction energy (kJ/mol) | kind |
|---|---|---|---|
| C=N.CC1=CCC(O)=C1 | 178 ± 3 | 139 ± 3 |  |
| C=N.CC1=CC(=O)CC1 | 199 ± 3 | 76 ± 3 |  |
| CC(=C/CC=O)/C=C/N | 249 ± 3 | 69 ± 3 |  |
| C=C/C(C)=C(\C=O)CN | 270 ± 3 | 90 ± 3 |  |
| C=N.CC1=CCC(=O)C1 | 413 ± 3 | 98 ± 3 |  |